Computed reactions, easiest found (gas phase, electronic energies; relative to the pair in contact; closed-shell steps only; machine-learned potential, ±4 kJ/mol)

Nc1ccc(C2=CCC2)cc1.[Cl-]
* Nc1ccc(/[C-]=C/CCCl)cc1, energy change 189 kJ/mol   activation energy 235 kJ/mol
* [CH-]=C(CCCl)c1ccc(N)cc1, energy change 214 kJ/mol   activation energy 240 kJ/mol